Ring opening, calculated reaction energy and barrier (gas phase, no zero-point energy; from a machine-learned potential)

reaction energy, barrier in kcal/mol
FC1=C2[CH-][S+]12>>F[C]C1=CS1  -2.4 ± 0.4  1.8 ± 0.4
O=C=NC1C=CO1>>O=C=N/C=C/C=O  -27.8 ± 0.5  18.6 ± 0.5
C=C=NC1=C(Br)NC(CN)O1>>C=C=NC(=O)[C-](Br)/[NH+]=C/CN  5.3 ± 0.8  20.5 ± 0.8
CCN(C)C1CN=N1>>C=N/N=C/N(C)CC  -22.1 ± 0.6  22.7 ± 0.6
CC1=C=CC(N)=CC1C>>CC#C/C=C(N)\C=C\C  -15.4 ± 0.6  24.0 ± 0.6
CN(SN)C1(CCl)C=C1O>>CN(SN)/C(=C/[C]O)CCl  7.0 ± 0.7  25.4 ± 0.7
C=C(C)C1(O)C=C(N)C1>>C=C(N)/C=C(/O)C(=C)C  -7.7 ± 0.6  25.4 ± 0.6
ClC1CC2=C1SCO2>>C=C1OCS/C1=C\Cl  -21.0 ± 0.6  29.6 ± 0.6
C/C=N/C1CC(F)(F)O1>>CC=[N+]=CCC([O-])(F)F  31.0 ± 0.6  32.8 ± 0.6
C=N[C@@]1(C)C=C(Br)[C@H]1CC>>C=N/C(C)=C\C(Br)=C\CC  -7.9 ± 0.7  32.9 ± 0.7
C=N[C@@]1(C)C=C(Br)[C@H]1CC>>C=N/C(C)=C/C(Br)=C\CC  -8.3 ± 0.7  34.7 ± 0.7
CC1=C(CO)CC1>>C=C(C)C(=C)CO  -7.6 ± 0.3  36.5 ± 0.3
N#C[C@@]12NC[C@@H]1O2>>N#C[C-]1NCC=[O+]1  12.8 ± 2.1  37.4 ± 2.1
O[C@@H]1OC[C@@]2(NS2)O1>>N=S=C1COC(O)O1  17.2 ± 0.6  39.0 ± 0.6